Computed reactions, easiest found (gas phase, electronic energies; reactants and products apart; closed-shell steps only; from a machine-learned potential, ±0.8 kcal/mol)

{"reactant": "C=C([SiH3])SC.C[C@@H]1NO[C@@H]1S", "reactions_kcal_mol": [{"product": "C=C([SiH2]N1O[C@H](S)[C@@H]1C)SC.[H][H]", "barrier": 41.4, "reaction_energy": -9.0}]}